Lowest calculated barriers found (gas phase, no zero-point energy; products apart; closed-shell steps only; machine-learned potential)

reactant: [SiH3][C@H]1CO[C@H]([SiH3])C1
product: C=CCC([SiH3])O[SiH3]
reaction energy: -13.0 ± 0.5 kcal/mol
barrier: 55.8 ± 0.5 kcal/mol

reactant: [SiH3][C@H]1CO[C@H]([SiH3])C1
product: [SiH3]C1CC[SiH2]OC1
reaction energy: -43.5 ± 0.5 kcal/mol
barrier: 57.7 ± 0.5 kcal/mol

reactant: [SiH3][C@H]1CO[C@H]([SiH3])C1
product: [SiH2-][C@@H]1C[C@@H]([SiH3])C[OH+]1
reaction energy: 60.5 ± 0.5 kcal/mol
barrier: 61.2 ± 0.5 kcal/mol

reactant: [SiH3][C@H]1CO[C@H]([SiH3])C1
product: C=C([SiH3])CC(O)[SiH3]
reaction energy: 8.9 ± 0.5 kcal/mol
barrier: 75.2 ± 0.5 kcal/mol

reactant: [SiH3][C@H]1CO[C@H]([SiH3])C1
product: OCC([SiH3])/C=C/[SiH3]
reaction energy: 3.8 ± 0.5 kcal/mol
barrier: 81.1 ± 0.5 kcal/mol

reactant: [SiH3][C@H]1CO[C@H]([SiH3])C1
product: O=CC([SiH3])CC[SiH3]
reaction energy: -7.2 ± 0.5 kcal/mol
barrier: 81.9 ± 2.1 kcal/mol

reactant: [SiH3][C@H]1CO[C@H]([SiH3])C1
product: CC([SiH3])CC(=O)[SiH3]
reaction energy: -1.9 ± 0.5 kcal/mol
barrier: 83.0 ± 2.1 kcal/mol

* * *

reactant: C/C=C/OC(=S)OC#N
product: C#CC.N#COC(=O)S
reaction energy: 19.4 ± 0.6 kcal/mol
barrier: 49.3 ± 0.6 kcal/mol

reactant: C/C=C/OC(=S)OC#N
product: C/C=C/OC#N.O=C=S
reaction energy: -19.0 ± 0.6 kcal/mol
barrier: 57.0 ± 0.6 kcal/mol

reactant: C/C=C/OC(=S)OC#N
product: C#CC.N#COC(O)=S
reaction energy: 26.5 ± 0.6 kcal/mol
barrier: 66.4 ± 0.6 kcal/mol

reactant: C/C=C/OC(=S)OC#N
product: CC=C=O.N#COC=S
reaction energy: 19.1 ± 0.6 kcal/mol
barrier: 93.8 ± 0.6 kcal/mol

* * *

reactant: CCC(C)(CNN)OC
product: C=C(CC)CNN.CO
reaction energy: 19.4 ± 0.6 kcal/mol
barrier: 67.7 ± 0.6 kcal/mol

reactant: CCC(C)(CNN)OC
product: CC/C(C)=C/NN.CO
reaction energy: 14.0 ± 0.6 kcal/mol
barrier: 69.1 ± 0.6 kcal/mol

reactant: CCC(C)(CNN)OC
product: C/C=C(\C)CNN.CO
reaction energy: 15.8 ± 0.6 kcal/mol
barrier: 69.7 ± 0.6 kcal/mol

reactant: CCC(C)(CNN)OC
product: C=C(CC)OC.CNN
reaction energy: 20.0 ± 0.6 kcal/mol
barrier: 106.4 ± 2.1 kcal/mol